Computed reactions and barriers (electronic energies, gas phase; from a machine-learned potential)

C[C@@:1]1(C=[S:2])CC[C@@H:3]1F → C[C:1]1=C[S:2][CH:3](F)CC1 ([1,3] shift of a group): broken C1-C3; formed S2-C3; barrier 45 ± 2 kcal/mol; ΔE -24 ± 1 kcal/mol